Computed activation energies (electronic energies, gas phase; relative to separate molecules; machine-learned potential, ±4 kJ/mol)

reactant: C/C=C\ONC.N=NCCCO
product: CNOCC(C)N/N=C/CCO
barrier: 144 kJ/mol

reactant: C/C=C\ONC.N=NCCCO
product: CNOCC(C)OCCCN=N
barrier: 245 kJ/mol